Lowest calculated barriers found (electronic energies, gas phase; relative to separate molecules; ±2 kJ/mol)

Reactant: C#C/C=C/N(C)C.[SiH4]
Product: C=C=CC([SiH3])N(C)C
Barrier: 155 kJ/mol
Reaction energy: -79 kJ/mol

Reactant: C#C/C=C/N(C)C.[SiH4]
Product: CN(C)CC=C=C[SiH3]
Barrier: 163 kJ/mol
Reaction energy: -111 kJ/mol

Reactant: C#C/C=C/N(C)C.[SiH4]
Product: C#CC([SiH3])CN(C)C
Barrier: 205 kJ/mol
Reaction energy: -93 kJ/mol